Partners for CC(=O)Cc1ccccn1: lowest computed barriers found (gas phase, no zero-point energy; relative to separate molecules; machine-learned potential, ±0.8 kcal/mol)

| partner | products | barrier (kcal/mol) | reaction energy (kcal/mol) |
|---|---|---|---|
| ozone | CC(=O)CC1=N[C@@H]2OOO[C@@H]2C=C1 | 12.3 | -25.7 |
| methanethiol | CSC1C=CC=C(CC(C)=O)N1 | 37.6 | +4.7 |
| dimethylamine | CC(=O)CC1(N(C)C)C=CCC=N1 | 42.4 | +13.8 |
| silane | CC(Cc1ccccn1)O[SiH3] | 35.8 | -38.8 |
| hydrogen fluoride | CC(O)(F)Cc1ccccn1 | 30.8 | -13.8 |
| hydrogen chloride | CC(=O)CC1(Cl)C=CC=CN1 | 12.8 | +8.6 |